Computed activation energies (electronic energies, gas phase; relative to separate molecules; closed-shell steps only; ±3 kJ/mol)

{"reactant": "CC[C@@H](C)[C@@](F)(CC)C(C)C", "reactions_kj_mol": [{"product": "C/C=C(/C(C)C)C(C)CC.F", "barrier": 241, "type": "loss of hydrogen fluoride"}, {"product": "CCC(=C(C)C)C(C)CC.F", "barrier": 253, "type": "loss of hydrogen fluoride"}]}
{"reactant": "CNC(C)CP.O=C(F)F", "reactions_kj_mol": [{"product": "CC(CP)N(C)C(=O)F.F", "barrier": 78}, {"product": "CC(CP)N(C)C(O)(F)F", "barrier": 101, "type": "addition"}, {"product": "CNC(C)CPF.O=CF", "barrier": 233}, {"product": "CNC(C)CPOC(F)F", "barrier": 233, "type": "addition"}]}